Lowest calculated barriers found (gas phase, electronic energies; products apart; closed-shell steps only; machine-learned potential, ±0.6 kcal/mol)

From CC1=C(C(C)C)C1CF

| product | barrier (kcal/mol) | reaction energy (kcal/mol) |
|---|---|---|
| C=C/C(=C/CF)C(C)C | 57.4 | -21.3 |
| C=C1C(C)=C1C(C)C.F | 73.9 | 13.7 |
| CC1=CC1=C(C)C.CF | 91.6 | 32.4 |
| C=C1C=C1C(C)C.CF | 92.7 | 33.1 |